Substituent effects on [R]CSSCCC(C)=O, computed (electronic energies, gas phase; products apart; closed-shell steps only; lowest routes found; machine-learned potential, ±3 kJ/mol)

R = chloro: CC(=O)CCSSCCl → CC(=O)CC=S.SCCl

| R | barrier (kJ/mol) | reaction energy (kJ/mol) |
|---|---|---|
| H | 300 | 125 |
| 2-furyl | 304 | 127 |
| dimethylphosphino | 305 | 126 |
| chloro | 310 | 123 |
| methylsulfonyl | 317 | 121 |